Computed reactant, transition state and product (gas phase, electronic energies; ±1.1 kcal/mol)

CS(=O)CC(=N)c1ccc(C(F)(F)F)cc1 → C=C(N)c1ccc(C(F)(F)F)cc1.C=S=O

Reactant (Å):
C -0.039 -1.732 0.160
C 1.350 -2.067 0.609
N -0.736 -2.669 -0.360
C -0.508 -0.324 0.299
C -1.341 0.224 -0.680
C -1.815 1.521 -0.561
C -1.459 2.283 0.547
C -1.950 3.699 0.648
F -1.901 4.157 1.901
F -3.215 3.812 0.227
F -1.214 4.527 -0.105
C -0.622 1.759 1.522
C -0.141 0.462 1.391
S 2.627 -1.297 -0.445
C 2.364 -2.360 -1.866
O 3.922 -1.687 0.153
H 1.509 -3.142 0.596
H 1.576 -1.674 1.599
H -1.663 -2.329 -0.615
H -1.604 -0.363 -1.549
H -2.456 1.939 -1.323
H -0.351 2.355 2.379
H 0.503 0.063 2.161
H 3.051 -2.028 -2.640
H 2.589 -3.384 -1.571
H 1.335 -2.273 -2.205

Transition state (Å), 37 kcal/mol above it:
C 0.503 -1.466 0.177
C 1.795 -1.594 0.708
N 0.129 -2.438 -0.659
C -0.286 -0.227 0.356
C -1.161 0.233 -0.633
C -1.908 1.385 -0.439
C -1.788 2.094 0.752
C -2.580 3.355 0.935
F -2.643 3.727 2.216
F -3.835 3.217 0.494
F -2.040 4.375 0.254
C -0.921 1.654 1.744
C -0.179 0.498 1.545
S 3.220 -1.489 -0.995
C 2.259 -2.231 -2.172
O 4.221 -2.433 -0.468
H 2.166 -2.594 0.885
H 2.183 -0.828 1.364
H -0.744 -2.255 -1.141
H -1.251 -0.297 -1.571
H -2.582 1.732 -1.209
H -0.836 2.201 2.670
H 0.473 0.143 2.331
H 2.666 -3.176 -2.518
H 1.039 -2.585 -1.429
H 1.911 -1.535 -2.927

Product (Å), at 12 kcal/mol:
C 0.964 -1.395 0.562
C 2.174 -1.234 1.128
N 0.586 -2.550 -0.098
C -0.057 -0.322 0.633
C -0.843 -0.002 -0.479
C -1.783 1.015 -0.414
C -1.954 1.723 0.771
C -2.957 2.835 0.813
F -3.233 3.224 2.060
F -4.115 2.481 0.240
F -2.520 3.918 0.151
C -1.187 1.413 1.886
C -0.247 0.393 1.815
S 3.345 -1.520 -1.929
C 2.281 -0.955 -2.992
O 3.151 -2.939 -1.591
H 2.910 -2.024 1.104
H 2.425 -0.308 1.618
H -0.266 -2.518 -0.625
H -0.702 -0.536 -1.409
H -2.382 1.260 -1.280
H -1.332 1.954 2.809
H 0.334 0.131 2.687
H 1.496 -1.567 -3.413
H 1.327 -3.091 -0.519
H 2.396 0.085 -3.260

Changing bonds at start, saddle and product (Å; atoms numbered as listed): C2–S14 1.83, 2.22, 3.29; C15–H25 1.09, 1.47, 3.40; N3–H25 3.61, 1.20, 1.01


N=C(N)CC(F)F → NC(N)=CC(F)F ([1,3] hydrogen shift)

Reactant (Å):
C -0.147 0.384 0.900
C 0.749 -0.608 0.200
N -0.530 0.105 2.085
N -0.394 1.551 0.209
C 0.229 -1.094 -1.128
F -1.069 -1.471 -1.034
F 0.277 -0.094 -2.066
H 1.733 -0.170 0.029
H 0.859 -1.463 0.862
H -1.104 0.856 2.468
H -0.323 1.512 -0.793
H -1.154 2.113 0.550
H 0.798 -1.933 -1.525

Transition state (Å), 57 kcal/mol above it:
C -0.143 0.417 0.715
C 0.699 -0.637 0.130
N -0.289 0.069 1.973
N -0.656 1.485 0.097
C 0.340 -1.103 -1.220
F -0.950 -1.551 -1.271
F 0.372 -0.067 -2.165
H 1.754 -0.381 0.203
H 0.337 -0.954 1.599
H -0.626 0.707 2.687
H -0.503 1.567 -0.891
H -1.399 2.018 0.510
H 0.989 -1.883 -1.608

Product (Å), at 6 kcal/mol:
C -0.107 0.219 0.696
C 0.633 -0.641 -0.035
N -0.110 0.223 2.084
N -0.939 1.188 0.171
C 0.462 -0.815 -1.489
F -0.774 -1.317 -1.818
F 0.531 0.380 -2.174
H 1.364 -1.264 0.453
H 0.559 -0.407 2.493
H -0.052 1.149 2.479
H -1.031 1.176 -0.830
H -1.818 1.272 0.654
H 1.204 -1.478 -1.926

Bond lengths, start to saddle to product (Å; atoms in order): C2–H9 1.09, 1.55, 2.54; N3–H9 2.43, 1.26, 1.01


C=C1BNC=C1C1=NC1 → C=C1[N-]CC2=C1C=[NH+]B2 ([1,5] shift of a group)

Reactant (Å):
C 1.038 -0.452 -1.947
C -0.064 -0.253 -1.204
B -1.566 -0.227 -1.634
N -2.261 0.028 -0.425
C -1.369 0.158 0.643
C -0.083 0.002 0.244
C 1.047 0.086 1.113
N 2.307 -0.000 1.103
C 1.597 0.303 2.434
H 0.955 -0.630 -3.010
H 2.030 -0.443 -1.513
H -2.083 -0.373 -2.690
H -3.248 0.122 -0.270
H -1.722 0.361 1.642
H 1.597 -0.494 3.165
H 1.717 1.308 2.818

Transition state (Å), 56 kcal/mol above it:
C 1.216 -0.219 -1.519
C -0.112 -0.100 -1.073
B -1.572 -0.305 -1.539
N -2.339 0.103 -0.394
C -1.520 0.404 0.688
C -0.210 0.327 0.297
C 1.037 0.007 0.951
N 1.996 -0.490 0.273
C 1.592 -0.002 2.291
H 1.475 -0.938 -2.289
H 1.864 0.647 -1.491
H -2.054 -0.583 -2.585
H -3.337 0.156 -0.302
H -1.925 0.563 1.674
H 1.651 -0.933 2.830
H 2.133 0.856 2.659

Product (Å), at 8 kcal/mol:
C 1.315 -0.621 -1.270
C -0.089 -0.170 -1.023
B -1.485 0.131 -1.615
N -2.244 0.537 -0.452
C -1.470 0.501 0.686
C -0.179 0.075 0.337
C 1.123 -0.208 0.948
N 1.996 -0.610 0.029
C 1.473 -0.100 2.295
H 1.375 -1.631 -1.685
H 1.865 0.026 -1.960
H -1.950 0.085 -2.703
H -3.204 0.824 -0.403
H -1.867 0.775 1.650
H 2.478 -0.346 2.601
H 0.758 0.226 3.034

Bond lengths, start to saddle to product (Å; atoms in order): N8–C9 1.54, 2.11, 2.38; C1–N8 3.33, 1.97, 1.47